[R]C[OH2+] (loss of hydrogen): calculated barriers against R (gas phase, no zero-point energy; products in contact; closed-shell steps only; lowest routes found)

R = methoxymethyl: COCC[OH2+] → COCC=[OH+].[H][H]

| R | barrier (kJ/mol) | reaction energy (kJ/mol) |
|---|---|---|
| cyclopropyl | 264 ± 1 | +58 ± 1 |
| fluoromethyl | 280 ± 1 | +120 ± 1 |
| vinyl | 267 ± 1 | +68 ± 1 |
| cyclobutyl | 260 ± 1 | +82 ± 1 |
| allyl | 288 ± 1 | +107 ± 1 |
| ethyl | 262 ± 1 | +88 ± 1 |
| H | 281 ± 1 | +153 ± 1 |
| oxiranyl | 265 ± 1 | +85 ± 1 |
| cyano | 302 ± 1 | +151 ± 1 |
| mercapto | 287 ± 1 | +68 ± 1 |
| fluoro | 296 ± 1 | +103 ± 1 |
| trifluoromethoxy | 298 ± 2 | +76 ± 2 |
| chloro | 286 ± 1 | +97 ± 1 |
| silyl | 256 ± 1 | +120 ± 1 |
| bromo | 282 ± 1 | +98 ± 1 |
| trifluoromethyl | 299 ± 2 | +170 ± 2 |
| dihydroxyboryl | 275 ± 2 | +135 ± 2 |
| isopropyl | 258 ± 1 | +84 ± 1 |
| formyl | 313 ± 1 | +171 ± 1 |
| methyl | 263 ± 1 | +97 ± 1 |
| difluoromethyl | 301 ± 2 | +162 ± 2 |
| isopropenyl | 272 ± 1 | +83 ± 1 |
| methoxymethyl | 283 ± 1 | +115 ± 1 |